Retro-[4+2] cycloaddition, calculated (gas phase, electronic energies; products apart; closed-shell steps only)

(reaction energy; eV)
C=C1NCNC(=S)O1 | C=[NH+]C(=C)[O-].N=C=S | 1.58 ± 0.03
CC1CCN=C=C1PN | C/C=C(\C#N)PN.C=C | -0.66 ± 0.03
NC1C=C=CCN1 | C#C/C=C/N.C=N | 0.36 ± 0.02
CCN1OC(O)=CC(C)O1 | C/C=C/C(=O)O.CCN=O | -0.85 ± 0.03
NOC1=NC(S)CNC1 | C=C(/N=C\S)ON.C=N | 1.92 ± 0.03
COCN1OC=NOC1O | COC/N=C/O.O=CN=O | -0.06 ± 0.09
C[C@H]1C=C=N[C@@](C)(F)O1 | C#C/N=C(/C)F.CC=O | 0.45 ± 0.03
CC1=C=CN(C)NC1CO | CC#C/C=N/C.N=CCO | -0.59 ± 0.03
C[C@H]1C=C=N[C@@](C)(F)O1 | C/C=C/C#N.CC(=O)F | -1.83 ± 0.03
ClC1=C(Cl)[C@H]2C[C@@H]1CN2 | C=N.ClC1=CCC=C1Cl | 0.96 ± 0.03